Isomers, calculated energies in kcal/mol (gas phase, electronic energies; best shapes found; from a machine-learned potential)

| isomer | energy |
|---|---|
| C=PCC(=O)C(C)=C(C)C | 0.0 |
| CC(C)=C(C)C12CP1CO2 | 17.7 ± 0.8 |
| CC1=C2CP(CO2)C1(C)C | 40.2 ± 0.7 |

---

| isomer | energy |
|---|---|
| OCc1ccccc1 | 0.0 |
| OC=C1C=CCC=C1 | 23.1 ± 0.3 |
| C1=CC2(C=CC1)CO2 | 41.5 ± 0.3 |
| C1=CCC2(C=C1)CO2 | 42.3 ± 0.3 |